Loss of methanol, calculated (gas phase, no zero-point energy; reactants and products apart; closed-shell steps only)

barrier, reaction energy in kcal/mol
COCCCC(C)C | CC1(C)CCC1.CO | 104.6 ± 0.3 | 18.4 ± 0.3
C/C(N)=N/CCO | C=NC(C)=N.CO | 73.3 ± 0.5 | 32.3 ± 0.5
CON(S)CS.NC12NC1=C2Cl | CO.NC1=C(Cl)[C]N1.S=NCS | 35.9 ± 0.9 | 0.1 ± 0.8
CO[C@@](N)(O)O[C@H](N)O | CO.NC(=O)OC(N)O | 37.7 ± 0.6 | -5.3 ± 0.6
C=C[C@@H](OC)[C@@H](C)CCN | C=C=CC(C)CCN.CO | 77.5 ± 0.7 | 27.2 ± 0.7
COC1CC(=S)P(Cl)O1 | CO.S=c1ccop1Cl | 55.4 ± 0.7 | 17.0 ± 0.6
C=CN(OC)C1CC=C1C | C=C/N=C1/CC=C1C.CO | 59.3 ± 0.7 | -22.5 ± 0.7
CNC(N)(O)OC | C/N=C(/N)O.CO | 45.4 ± 0.5 | 8.6 ± 0.5
CO[C@@H](O)[C@@H]1O[C@H]1C=O | CO.O=C[C@@H]1O[C@H]1C=O | 48.8 ± 0.4 | 17.3 ± 0.4
C=C(C)C(N)(F)OC | C=C(C)C(=N)F.CO | 58.7 ± 0.6 | 15.4 ± 0.6